Easiest reactions found, calculated (electronic energies, gas phase; relative to separate molecules; products apart, ions in contact; machine-learned potential)

# CCN1C(S)=C(C)ON1C

| product | barrier (kcal/mol) | reaction energy (kcal/mol) | kind |
|---|---|---|---|
| CC[N+](=N/C)/C(S)=C(/C)[O-] | 4.4 ± 0.7 | -16.9 ± 0.7 | ring opening |
| C=C.CC1ON(C)N=C1S | 55.2 ± 0.7 | 14.8 ± 0.7 | loss of ethylene |

---

# C/C(O)=C/ON.CP1CC=CN1

| product | barrier (kcal/mol) | reaction energy (kcal/mol) | kind |
|---|---|---|---|
| CC(=O)[C@@H](ON)[C@@H]1CCP(C)N1 | 22.0 ± 0.9 | -31.9 ± 0.8 | addition |
| CP1C[C@@H](N)[C@@H]([C@](C)(O)C=O)N1 | 39.4 ± 2.2 | -65.4 ± 0.8 |  |

---

# c1coc(C2[CH+]CCC2)c1

| product | barrier (kcal/mol) | reaction energy (kcal/mol) | kind |
|---|---|---|---|
| C1=C/C=C\O[CH+]CCCC=1 | 30.4 ± 0.4 | 16.5 ± 0.4 |  |
| C=C.C=C/C=C1/C=CC=[O+]1 | 31.0 ± 0.4 | 10.0 ± 0.5 | retro-[3+2] cycloaddition |

---

# CCC(CC)/N=N/CBO

| product | barrier (kcal/mol) | reaction energy (kcal/mol) | kind |
|---|---|---|---|
| C=NN(BO)C(CC)CC | 19.0 ± 0.7 | -18.6 ± 0.7 | [1,3] shift of a group |
| CCC(CC)N/N=C\BO | 51.9 ± 0.7 | -0.1 ± 0.7 | [1,3] hydrogen shift |